Lowest calculated barriers found (electronic energies, gas phase; reactants and products apart)

Start: O/N=C(/CCl)B(O)O
- N#CCCl.OB(O)O: energy change -159 ± 2 kJ/mol, Ea = 124 ± 2 kJ/mol
- C=C(N=O)[B-](O)([OH2+])Cl: energy change 146 ± 2 kJ/mol, Ea = 223 ± 3 kJ/mol
- C=C(N=O)B(O)O.Cl: energy change 123 ± 2 kJ/mol, Ea = 268 ± 9 kJ/mol
- O=NC(CCl)B(O)O: energy change 77 ± 2 kJ/mol, Ea = 290 ± 2 kJ/mol
- ON/C(=C/Cl)B(O)O: energy change 51 ± 2 kJ/mol, Ea = 294 ± 2 kJ/mol

Start: O/N=C(/CC(F)(F)F)B(O)O
- N#CCC(F)(F)F.OB(O)O: energy change -165 ± 3 kJ/mol, Ea = 121 ± 3 kJ/mol
- ON/C(=C\C(F)(F)F)B(O)O: energy change 64 ± 3 kJ/mol, Ea = 282 ± 3 kJ/mol
- O=NC(CC(F)(F)F)B(O)O: energy change 74 ± 3 kJ/mol, Ea = 284 ± 3 kJ/mol
- F.O/N=C(/C=C(F)F)B(O)O: energy change 129 ± 3 kJ/mol, Ea = 298 ± 3 kJ/mol

Start: CCSC(O)F.NC(F)N=C=O
- CCS[C@H](F)OC(=O)N[C@@H](N)F: energy change -84 ± 4 kJ/mol, Ea = 148 ± 4 kJ/mol